Calculated relative energies of isomers, kcal/mol (electronic energies, gas phase; best shapes found; ±0.5 kcal/mol)

O=C1CN=CN1 < O=C1C=NCN1 < OC1=NCN=C1 < C/N=C/N=C=O < C=NCN=C=O < C=N/C=N/C=O < C=NCOC#N < C=N/C=N/[C]O < O=C1N2CN1C2
0, 5, 13, 15, 21, 34, 46, 77, 84

Cc1ccnc(O)c1S < CC1=CC=NC(O)C1=S < CC1(O)C=CN=CC1=S < C/C(=C/C=N)C(=S)C=O < CC(=C=S)/C=C\N=C\O
0, 36, 40, 51, 52